Calculated barriers (gas phase, electronic energies; machine-learned potential, ±0.7 kcal/mol)

{
  "reactant": "N[Si@]1(F)[C@H]2[C@@H](O)[C@@]21C(=S)Cl",
  "reactions_kcal_mol": [
    {
      "product": "N[Si@](O)(F)[C@H]1C=C1C(=S)Cl",
      "barrier": 19.1
    },
    {
      "product": "N[Si](F)(/C=C\\O)C1=C(Cl)S1",
      "barrier": 29.8
    },
    {
      "product": "N[Si@@]1(F)/C(=C(\\S)Cl)[C@@H]1C=O",
      "barrier": 41.6
    }
  ]
}